Calculated reactions (gas phase, electronic energies; relative to separate molecules; closed-shell steps only; from a machine-learned potential)

**C=C(OCO)C(C)(C)N**
1. C=O.CC(=O)C(C)(C)N; barrier 1.46 ± 0.03 eV  (loss of formaldehyde)
2. C=C(O)C(C)(C)N.C=O; barrier 2.19 ± 0.03 eV  (loss of formaldehyde)
3. CC1(C)NC1(C)OCO; barrier 3.15 ± 0.03 eV
4. C=C(C)C(=C)OCO.N; barrier 3.30 ± 0.03 eV  (loss of ammonia)
5. C=COCO.CC(C)=N; barrier 3.84 ± 0.03 eV

**CCC1=CC1SC#CNC**
1. CCC1=CC1C(=C=S)NC; barrier 0.92 ± 0.03 eV  ([3,3] sigmatropic shift)
2. CCC1(C(=C=S)NC)C=C1; barrier 1.06 ± 0.03 eV  ([3,3] sigmatropic shift)
3. CCC1=CC1S[C]/C=N\C; barrier 3.09 ± 0.03 eV  ([1,2] hydrogen shift)

**N[C@]12S[C@]1(F)[C@@H]2Br**
1. N/C(=C\Br)C(F)=S; barrier 0.46 ± 0.02 eV
2. N/C(=C/Br)C(F)=S; barrier 0.92 ± 0.02 eV
3. NC(=S)/C(F)=C/Br; barrier 1.06 ± 0.03 eV

**N=C1CCN1O.O=C1C=CO1**
1. O=C1CC(NC2=CCN2O)O1; barrier 1.32 ± 0.03 eV  (addition)

**CCCCNCNC**
1. C=NC.CCCCN; barrier 2.47 ± 0.02 eV
2. C=NCCCC.CN; barrier 2.50 ± 0.02 eV  (loss of methylamine)
3. C=CCC.CNCN; barrier 3.20 ± 0.02 eV
4. CCCC=N.CNC; barrier 3.32 ± 0.03 eV  (loss of dimethylamine)

**CC1C(=O)OCC1(C)C**
1. CC(=C=O)C(C)(C)CO; barrier 3.49 ± 0.02 eV
2. CC(C=O)C(C)(C)C=O; barrier 3.52 ± 0.02 eV
3. CC1=C(O)OCC1(C)C; barrier 3.61 ± 0.02 eV  ([1,3] hydrogen shift)
4. CC1(C)CO[C@]2(O)C[C@H]12; barrier 3.84 ± 0.02 eV
5. CC1OCC1(C)C.[C-]#[O+]; barrier 4.86 ± 0.02 eV  (loss of carbon monoxide)

**CC/C(O)=C(\S)NO**
1. CCC(=O)C(=N)S.O; barrier 0.97 ± 0.03 eV  (loss of water)
2. CC/C(O)=C(\[S-])[NH2+]O; barrier 1.57 ± 0.03 eV  ([1,3] hydrogen shift)
3. CCC(O)=C=S.NO; barrier 4.39 ± 0.03 eV

**C=C=C1CC=CNC1**
1. C=C=C=C.C=CC=N; barrier 2.96 ± 0.03 eV  (retro-[4+2] cycloaddition)
2. C=C[C@]12CN=C[C@H]1C2; barrier 3.23 ± 0.09 eV
3. C=C1[C@H]2NC[C@@]13C[C@@H]23; barrier 3.38 ± 0.09 eV